Computed reactant, transition state and product (electronic energies, gas phase; ±3 kJ/mol)

C/C(CP)=C(\O)C(C)(N)O → CC(=O)/C(O)=C(/C)CP.N (loss of ammonia)

24
reactant, positions in Å
C -1.689 -1.826 0.757
C -0.610 -0.785 0.596
C 0.196 -0.512 1.835
P 1.389 -1.907 2.153
C -0.467 -0.148 -0.576
O -1.328 -0.368 -1.630
C 0.525 0.941 -0.967
C -0.117 2.308 -0.769
N 0.956 0.679 -2.331
O 1.686 0.935 -0.163
H -1.821 -2.446 -0.133
H -2.652 -1.374 1.008
H -1.429 -2.509 1.565
H -0.485 -0.497 2.690
H 0.720 0.434 1.791
H 2.007 -1.364 3.303
H 2.410 -1.465 1.285
H -2.015 -0.978 -1.351
H 0.571 3.081 -1.108
H -0.337 2.474 0.285
H -1.042 2.368 -1.338
H 0.176 0.400 -2.909
H 1.364 1.518 -2.723
H 2.239 0.236 -0.527

24
transition state, 154 kJ/mol above the reactant
C -1.827 -1.744 0.781
C -0.706 -0.748 0.656
C 0.122 -0.554 1.893
P 1.303 -1.981 2.089
C -0.500 -0.074 -0.483
O -1.303 -0.213 -1.604
C 0.573 0.960 -0.756
C -0.018 2.361 -0.826
N 1.214 0.591 -2.129
O 1.721 0.860 -0.038
H -2.090 -2.227 -0.162
H -2.728 -1.279 1.190
H -1.533 -2.542 1.464
H -0.540 -0.566 2.762
H 0.679 0.375 1.867
H 1.905 -1.558 3.297
H 2.321 -1.445 1.274
H -2.058 -0.760 -1.379
H 0.749 3.058 -1.165
H -0.311 2.648 0.181
H -0.889 2.409 -1.479
H 0.851 -0.257 -2.552
H 1.223 1.346 -2.804
H 2.094 0.537 -1.332

24
product, 4 kJ/mol relative to the reactant
C -1.636 -1.777 0.678
C -0.633 -0.674 0.890
C 0.330 -0.876 2.019
P 1.720 -1.972 1.433
C -0.643 0.407 0.085
O -1.581 0.570 -0.912
C 0.307 1.557 0.141
C -0.039 2.760 -0.688
N 1.056 0.044 -2.644
O 1.312 1.513 0.823
H -1.821 -1.977 -0.379
H -2.591 -1.544 1.155
H -1.268 -2.702 1.116
H -0.180 -1.412 2.822
H 0.725 0.059 2.397
H 2.508 -1.916 2.605
H 2.449 -0.955 0.780
H -2.273 -0.085 -0.796
H 0.684 3.543 -0.482
H -1.051 3.100 -0.473
H -0.001 2.485 -1.742
H 0.053 -0.087 -2.600
H 1.364 -0.297 -3.544
H 1.460 -0.566 -1.945

Bond lengths, start to saddle to product (Å; atoms in order): C7–N9 1.45, 1.56, 3.26; O10–H24 0.96, 1.38, 3.47; N9–H24 2.26, 1.19, 1.01